Calculated reaction path (gas phase, electronic energies; machine-learned potential, ±0.6 kcal/mol)

CN/C=C(\C=O)C(C)Cl → C/N=C/C(=C\O)C(C)Cl ([1,5] hydrogen shift)

Reactant (Å):
C 0.9 2.9 -1.2
N 0.3 1.6 -1.1
C 0.5 0.8 -0.1
C -0.0 -0.5 -0.0
C -0.9 -1.0 -1.1
O -1.2 -0.3 -2.1
C 0.3 -1.4 1.1
C -0.9 -2.0 1.9
Cl 1.4 -2.7 0.6
H 1.5 3.0 -2.1
H 1.6 3.1 -0.3
H 0.2 3.7 -1.2
H -0.3 1.3 -1.8
H 1.2 1.1 0.7
H -1.2 -2.0 -1.0
H 0.9 -0.8 1.8
H -1.5 -1.2 2.2
H -1.4 -2.6 1.2
H -0.5 -2.6 2.7

Transition state (Å), 8.1 kcal/mol above it:
C 1.0 2.9 -1.3
N 0.3 1.6 -1.1
C 0.6 0.8 -0.1
C -0.0 -0.5 0.0
C -0.9 -0.8 -1.0
O -1.2 -0.1 -2.0
C 0.3 -1.3 1.2
C -0.9 -2.0 1.8
Cl 1.5 -2.6 0.7
H 1.5 2.9 -2.2
H 1.6 3.1 -0.4
H 0.2 3.6 -1.3
H -0.5 0.9 -1.8
H 1.3 1.1 0.6
H -1.4 -1.8 -0.9
H 0.8 -0.8 1.9
H -1.6 -1.3 2.2
H -1.4 -2.7 1.1
H -0.6 -2.6 2.7

Product (Å), at 3.8 kcal/mol:
C 1.4 2.7 -1.4
N 0.5 1.6 -1.2
C 0.7 0.8 -0.2
C -0.2 -0.3 0.1
C -1.3 -0.5 -0.7
O -1.7 0.2 -1.7
C 0.1 -1.2 1.3
C -0.9 -2.2 1.7
Cl 1.7 -2.0 1.0
H 1.9 2.6 -2.3
H 2.2 2.7 -0.6
H 0.9 3.6 -1.4
H -1.0 0.9 -1.8
H 1.5 1.0 0.5
H -2.0 -1.4 -0.5
H 0.4 -0.6 2.1
H -1.8 -1.7 1.9
H -1.1 -2.9 0.9
H -0.5 -2.8 2.5

Changing bonds at start, saddle and product (Å; atoms numbered as listed): N2–H13 1.02, 1.28, 1.70; O6–H13 1.86, 1.19, 1.00


CCCC(=O)Cl → CCC=C=O.Cl (loss of hydrogen chloride)

Reactant (Å):
C -0.5 0.4 1.7
C 0.3 0.4 0.4
C -0.3 -0.5 -0.6
C 0.5 -0.5 -1.9
O 1.3 -1.4 -2.3
Cl 0.3 1.0 -2.9
H -1.5 0.7 1.5
H -0.0 1.0 2.4
H -0.5 -0.6 2.1
H 0.4 1.4 0.0
H 1.4 0.1 0.6
H -1.3 -0.2 -0.9
H -0.3 -1.5 -0.3

Transition state (Å), 44.3 kcal/mol above it:
C -0.5 0.5 1.5
C 0.6 0.2 0.5
C -0.0 -0.7 -0.6
C 0.8 -0.9 -1.7
O 1.4 -1.0 -2.7
Cl -1.2 1.3 -2.3
H -1.4 1.0 1.1
H -0.1 1.2 2.3
H -0.8 -0.4 2.1
H 0.8 1.1 -0.0
H 1.5 -0.2 0.9
H -0.9 -0.1 -1.1
H -0.3 -1.7 -0.2

Product (Å), at 25.9 kcal/mol:
C -0.3 0.7 1.4
C 0.8 0.1 0.6
C 0.4 -0.9 -0.4
C 0.9 -0.9 -1.7
O 1.3 -0.8 -2.8
Cl -2.5 0.6 -1.9
H -0.9 1.3 0.7
H 0.1 1.3 2.2
H -0.9 -0.1 1.8
H 1.5 0.9 0.2
H 1.5 -0.5 1.3
H -1.4 0.1 -1.4
H -0.3 -1.7 -0.2

Changing bonds at start, saddle and product (Å; atoms numbered as listed): C3–H12 1.09, 1.18, 2.28; C4–Cl6 1.80, 2.96, 3.70; Cl6–H12 2.81, 1.88, 1.29


CN(C)CC(=O)Cl.[BH4-] → B.CN(C)CC=O.[Cl-] (loss of chloride)

Reactant (Å):
C 0.2 0.7 0.3
C 0.2 1.7 1.5
O 0.4 2.9 1.4
Cl -0.2 0.9 3.0
N 0.8 -0.5 0.6
C 0.5 -1.5 -0.5
C 2.2 -0.4 0.8
H 0.7 1.3 -0.5
H -0.9 0.6 0.0
H 1.0 -1.2 -1.4
H 0.9 -2.5 -0.2
H -0.6 -1.5 -0.7
H 2.7 0.0 -0.1
H 2.7 -1.4 1.0
H 2.4 0.3 1.6
B -2.6 0.2 -1.5
H -2.6 1.4 -1.1
H -1.6 0.0 -2.2
H -3.7 0.0 -2.2
H -2.6 -0.6 -0.6

Transition state (Å), 7.4 kcal/mol above it:
C -0.1 -0.0 -0.0
C -0.3 1.2 0.8
O 0.4 2.1 1.0
Cl -1.4 0.8 2.3
N 0.9 -0.9 0.6
C 0.8 -2.2 -0.1
C 2.2 -0.4 0.5
H 0.2 0.3 -1.0
H -1.1 -0.5 -0.1
H 1.0 -2.2 -1.2
H 1.5 -2.9 0.4
H -0.2 -2.6 0.0
H 2.5 -0.3 -0.6
H 2.9 -1.1 1.0
H 2.2 0.6 1.0
B -2.4 1.7 -1.1
H -1.6 1.7 -0.1
H -1.6 1.7 -2.1
H -3.0 2.8 -1.0
H -3.1 0.7 -1.0

Product (Å), at -1.9 kcal/mol:
C -0.3 -0.3 0.2
C -0.5 1.1 0.6
O 0.3 1.8 1.2
Cl -3.2 -0.2 1.8
N 1.0 -0.9 0.5
C 1.0 -2.3 0.3
C 2.0 -0.3 -0.4
H -0.6 -0.3 -0.9
H -1.1 -0.8 0.7
H 0.7 -2.6 -0.7
H 1.9 -2.7 0.6
H 0.2 -2.7 1.0
H 1.8 -0.5 -1.4
H 3.0 -0.7 -0.1
H 2.1 0.8 -0.2
B -1.7 2.3 -1.0
H -1.5 1.5 0.4
H -0.6 2.3 -1.5
H -2.0 3.3 -0.4
H -2.6 1.6 -1.4

Bond lengths, start to saddle to product (Å; atoms in order): C2–Cl4 1.80, 1.88, 3.20; B16–H17 1.23, 1.28, 1.63; C2–H17 3.79, 1.64, 1.15